Computed reactions and their energies (electronic energies, gas phase; reactants and products apart; closed-shell steps only; machine-learned potential, ±0.8 kcal/mol)

Start: O[C@@H]1CC[C@H](Br)C1

| product | reaction energy (kcal/mol) | kind |
|---|---|---|
| O[C@@H]1CCC[C@@H]1Br | 0 |  |
| BrC1C=CCC1.O | 11 | loss of water |
| BrC1CC=CC1.O | 13 | loss of water |
| CCC(Br)CC=O | 6 |  |
| CC(Br)CCC=O | 4 |  |
| O=C1CCC(Br)C1.[H][H] | 20 | loss of hydrogen |

---

Start: C/C=C(/O)SS.CB1CSS1

| product | reaction energy (kcal/mol) | kind |
|---|---|---|
| C/C=C(/OB(C)CSS)SS | -27 |  |

---

Start: C/C(=C/O)N(O)F

| product | reaction energy (kcal/mol) | kind |
|---|---|---|
| C/C(C=O)=N/O.F | -40 | loss of hydrogen fluoride |
| C/C(C=O)=N\F.O | -29 | loss of water |
| C/C(=N\O)C(O)F | -52 | [1,3] shift of a group |

---

Start: C=C[C@@]1(Cl)CNC[C@@H](C)C1=O

| product | reaction energy (kcal/mol) | kind |
|---|---|---|
| C=C/C(Cl)=C(\O)C(C)CN=C | 20 |  |
| C=CC1(Cl)C[NH2+]CC(C)=C1[O-] | 43 | hydrogen shift |
| C=CC(Cl)(CN=C)C(=O)CC | 18 |  |
| C=C=C(Cl)CNCC(C)[C]O | 90 |  |

---

Start: NC1OC1[SH+][BH-]1CON=C1F

| product | reaction energy (kcal/mol) | kind |
|---|---|---|
| N[C@@H]1O[C@H]1SBCO/N=C/F | -10 |  |
| NC1OC1S[BH-]1CO[NH+]=C1F | -10 | [1,4] hydrogen shift |
| N=COC[SH+][BH-]1CON=C1F | -18 |  |
| N=CC(O)[SH+][BH-]1CON=C1F | -11 |  |
| [NH3+]C1O[C-]1[SH+][BH-]1CON=C1F | 44 | [1,3] hydrogen shift |

---

Start: C=C(N)COP.O=C1SCC1=S

| product | reaction energy (kcal/mol) | kind |
|---|---|---|
| N=C(COP)CSC1CSC1=O | -25 | addition |
| N=C(COP)CC1(O)SCC1=S | -9 | addition |
| C=C(COP)NC1(O)SCC1=S | -2 | addition |

---

Start: C=C[C@@](ON)(ON=C)[C@@H](C)Cl

| product | reaction energy (kcal/mol) | kind |
|---|---|---|
| CC(Cl)/C(=C/CCN=O)ON | 9 | [3,3] sigmatropic shift |

---

Start: SC1=C=CP2NCCC1O2

| product | reaction energy (kcal/mol) | kind |
|---|---|---|
| S=C1C=CP2NCCC1O2 | -45 | [1,3] hydrogen shift |
| O=CCCN/P=C/C#CS | 13 |  |
| OC1CC/N=P\C=C=C1S | 16 |  |
| SC1=C[C@@H]2[C@H]3CNP2O[C@@H]13 | -45 |  |